[1,2] hydrogen shift: 14 computed examples (gas phase, no zero-point energy; closed-shell steps only)

barrier, reaction energy in eV
- C/N=C(\C=O)CC(F)F → C=[NH+]/C(=C\[O-])CC(F)F: 2.64 ± 0.03, 0.33 ± 0.03
- CCOC/N=C\SC → CCOCN[C]SC: 3.23 ± 0.02, 1.04 ± 0.02
- C=C1CN(CC)C1C → C=C1C[NH+]([CH-]C)C1C: 3.65 ± 0.02, 2.67 ± 0.02
- C/N=C(/C)c1ccccc1 → C=[NH+][C-](C)c1ccccc1: 3.09 ± 0.03, 1.11 ± 0.03
- CCC(=O)C#[PH2] → CCC(=O)C=P: 0.79 ± 0.02, -2.21 ± 0.02
- CC1(C)COCCO1 → CC1(C)COC[CH-][OH+]1: 3.95 ± 0.01, 3.46 ± 0.02
- C[BH2-]C=C=[N+](C)C → CBC[C]N(C)C: 0.44 ± 0.02, -0.17 ± 0.02
- C/N=C(/C)C#N → C=[NH+][C-](C)C#N: 2.96 ± 0.02, 1.02 ± 0.02
- CS/C=C1\C=CCCC1 → CS[C]C1C=CCCC1: 2.85 ± 0.03, 2.11 ± 0.03
- C/N=C(/CC(C)=O)c1ccco1 → [CH2-]/[NH+]=C(/CC(C)=O)c1ccco1: 2.99 ± 0.04, 1.08 ± 0.04
- C/N=C(\C#N)CCF → C=[NH+][C-](C#N)CCF: 2.93 ± 0.02, 1.04 ± 0.03
- CC1(C)CNCN=N1 → CC1(C)CNC=[NH+][N-]1: 2.29 ± 0.02, 0.47 ± 0.02
- C/N=C(/CC(F)F)C(=O)O → C=[NH+]/C(CC(F)F)=C(\[O-])O: 2.71 ± 0.03, 0.44 ± 0.03
- C/N=C(/CCC#N)c1cccs1 → [CH2-]/[NH+]=C(/CCC#N)c1cccs1: 3.04 ± 0.04, 1.18 ± 0.04